Easiest reactions found, calculated (gas phase, electronic energies; relative to separate molecules; products apart, ions in contact; closed-shell steps only; from a machine-learned potential)

From Cl[C@@]12C=C[C@@H]1S2.O/C=N\[SiH3]
  O=CN([SiH3])[C@@H]1C[C@@]2(Cl)S[C@@H]12   barrier 115 ± 3 kJ/mol, energy change -201 ± 3 kJ/mol

From C[C@@H](CN)[C@@H](O)[SiH2]N
  C[C@H]1CN[Si@H](N)[C@@H]1O.[H][H]   barrier 200 ± 2 kJ/mol, energy change -14 ± 2 kJ/mol
  C[C@@H](CN)C[Si@H](N)O   barrier 219 ± 2 kJ/mol, energy change -205 ± 2 kJ/mol
  CC(CO)CN[SiH2]N   barrier 236 ± 2 kJ/mol, energy change -69 ± 2 kJ/mol
  C=C(C)C(O)[SiH2]N.N   barrier 300 ± 2 kJ/mol, energy change 60 ± 2 kJ/mol

From C=NC(=O)POC
  COPCN=C=O   barrier 79 ± 2 kJ/mol, energy change -67 ± 2 kJ/mol
  C=[NH+]/C([O-])=P/OC   barrier 175 ± 2 kJ/mol, energy change 64 ± 2 kJ/mol
  C=N/C(O)=P\OC   barrier 223 ± 2 kJ/mol, energy change 48 ± 2 kJ/mol

From CO[C@@H](C)[C@@H](OC)C(C)(C)C
  CO.CO/C(C)=C/C(C)(C)C   barrier 299 ± 2 kJ/mol, energy change 47 ± 2 kJ/mol
  C=COC.COCC(C)(C)C   barrier 464 ± 2 kJ/mol, energy change 75 ± 2 kJ/mol

From O=C1O[C@@H]2OC[C@H]1C2=O
  O=C=CCOC=O.[C-]#[O+]   barrier 218 ± 2 kJ/mol, energy change 44 ± 2 kJ/mol
  O=CC1OC=CC(=O)O1   barrier 290 ± 2 kJ/mol, energy change 24 ± 2 kJ/mol
  O=C1C2=C(O)OC1OC2   barrier 336 ± 2 kJ/mol, energy change 256 ± 2 kJ/mol
  O=C1OC2OCC1=C2O   barrier 377 ± 2 kJ/mol, energy change 304 ± 2 kJ/mol

From C#CNC(N)P(C)/C=C/C
  C/C=C/P(C)C=N.C=C=N   barrier 150 ± 3 kJ/mol, energy change 13 ± 3 kJ/mol
  C#C/N=C/P(C)/C=C/C.N   barrier 199 ± 3 kJ/mol, energy change 52 ± 3 kJ/mol
  C[C@@H]1[C@H]2C=N[C@@H](N)P(C)[C@@H]12   barrier 316 ± 3 kJ/mol, energy change -139 ± 3 kJ/mol

From OCCCC1CN1
  [CH2-]/[NH+]=C/CCCO   barrier 203 ± 2 kJ/mol, energy change 94 ± 2 kJ/mol
  C/N=C/CCCO   barrier 285 ± 2 kJ/mol, energy change -60 ± 2 kJ/mol
  C=CCC1CN1.O   barrier 295 ± 2 kJ/mol, energy change 48 ± 2 kJ/mol
  C1CC2CN2C1.O   barrier 348 ± 2 kJ/mol, energy change 5 ± 2 kJ/mol
  C1=NC1.CCCO   barrier 448 ± 2 kJ/mol, energy change 134 ± 2 kJ/mol

From CCC(C)(C)/N=C(\C)OC
  C=C.COC(C)N=C(C)C   barrier 284 ± 3 kJ/mol, energy change 138 ± 3 kJ/mol
  C=C(N=C(C)C)OC.CC   barrier 328 ± 3 kJ/mol, energy change 118 ± 3 kJ/mol

From CO/C(=N/SC)C(C)C
  C=S.COC(=N)C(C)C   barrier 246 ± 3 kJ/mol, energy change 77 ± 3 kJ/mol
  C.COC(N=S)=C(C)C   barrier 323 ± 3 kJ/mol, energy change 189 ± 9 kJ/mol
  CO.CSN=C=C(C)C   barrier 358 ± 3 kJ/mol, energy change 157 ± 3 kJ/mol
  C=O.CSN[C]C(C)C   barrier 376 ± 3 kJ/mol, energy change 269 ± 3 kJ/mol

From C=C=C(F)C1(CC)CO1
  C=C=C(F)C(C=O)CC   barrier 206 ± 9 kJ/mol, energy change -82 ± 3 kJ/mol
  C#C/C(F)=C(/CC)CO   barrier 214 ± 3 kJ/mol, energy change -54 ± 3 kJ/mol
  C=C=C(F)/C(=C\C)CO   barrier 254 ± 3 kJ/mol, energy change -44 ± 3 kJ/mol
  C#C/C(F)=C(\CC)CO   barrier 279 ± 3 kJ/mol, energy change -52 ± 3 kJ/mol
  C=C=C(F)/C(=C/C)CO   barrier 281 ± 3 kJ/mol, energy change -49 ± 3 kJ/mol

From CCC(C(=O)O)N(N)CN
  C=N.CCC(NN)C(=O)O   barrier 248 ± 3 kJ/mol, energy change 80 ± 3 kJ/mol
  C=[NH2+].CCC([N-]N)C(=O)O   barrier 255 ± 9 kJ/mol, energy change 248 ± 9 kJ/mol
  CCC(=C=O)N(N)CN.O   barrier 349 ± 3 kJ/mol, energy change 169 ± 3 kJ/mol

From CC1=CSC1O.OC(F)(F)S
  C[C@@H]1[C@@H](SC(O)(F)F)S[C@@H]1O   barrier 151 ± 3 kJ/mol, energy change -103 ± 3 kJ/mol
  C[C@@]1(OC(F)(F)S)CS[C@H]1O   barrier 193 ± 3 kJ/mol, energy change -74 ± 3 kJ/mol